Loss of water, calculated reaction energy and barrier (gas phase, electronic energies; products apart; closed-shell steps only)

(reaction energy, barrier; kcal/mol)
C=COC(C)(O)C(C)C → C=COC(=C)C(C)C.O: +19.8 ± 0.4, 68.4 ± 0.4
CN[C@](O)(C(=O)F)[C@@H](C)O → C/N=C(\C(=O)F)C(C)O.O: +14.4 ± 0.7, 63.0 ± 0.7
C=CP(C)C(C)C(O)(O)CC → C=CP(C)C(C)/C(O)=C\C.O: +18.7 ± 0.8, 66.5 ± 0.8
CN(CN)[C@H](O)[C@H]1CCN1 → CN(/C=C1/CCN1)CN.O: +14.0 ± 0.7, 54.6 ± 0.7
CCN(C)CN(C)O → CCN(C)/C=N/C.O: -33.3 ± 0.6, 61.2 ± 0.6
C=C[C@H](O)[C@H](O)[C@H](C)N → C=C/C=C(\O)C(C)N.O: +7.7 ± 0.6, 77.5 ± 0.6
C/C(O)=C(\O)CO → C=C(O)C(C)=O.O: -7.7 ± 0.3, 33.1 ± 0.3
CC[C@](C)(O)[C@H](C)C(=N)P → CC/C(C)=C(\C)C(=N)P.O: +16.9 ± 0.7, 75.2 ± 0.7
OCC#CC=S → C=C=C=C=S.O: +10.6 ± 0.4, 67.8 ± 0.4
CCC(C)OCCO → C=COC(C)CC.O: +9.3 ± 0.3, 76.9 ± 0.3